Calculated reactions (gas phase, no zero-point energy)

product, barrier (eV)

# C[C@@H](C=S)[C@]1(C)CC=N1
C/C=C/SC1CC(C)=N1	1.37 ± 0.03  ([3,3] sigmatropic shift)
C=C/N=C(/C)C(C)C=S	1.55 ± 0.03  (ring opening)
C=C/N=C(\C)C(C)C=S	1.65 ± 0.03  (ring opening)
C[C@H]1CSN2C=C[C@@]12C	1.93 ± 0.03
C#N.C=C(C)C(C)C=S	3.24 ± 0.03  (retro-[2+2] cycloaddition)
[C-]#[N+]C(C)(C)C(C)C=S	3.39 ± 0.03

* * *

# CC(C)[SiH2]C(C)CBr
Br.C=C(C)[SiH2]C(C)C	2.33 ± 0.03  (loss of hydrogen bromide)
CC(C)[SiH2]C(C)(C)Br	2.61 ± 0.03
CCC(Br)[SiH2]C(C)C	2.84 ± 0.03
C[C@@H](CBr)[Si@H]1C[C@@H]1C.[H][H]	3.98 ± 0.02  (loss of hydrogen)

* * *

# C=C=C1O[C@@H](Br)OC[C@]1(C)F
CC(F)(C#CCBr)COC=O	1.91 ± 0.03
C#CC1=C(C)COC(Br)O1.F	2.71 ± 0.04  (loss of hydrogen fluoride)
C=C=C1OC(Br)OC=C1C.F	2.79 ± 0.03  (loss of hydrogen fluoride)
Br.C=C=C1O[C@H]2C[C@]1(F)CO2	2.97 ± 0.03  (loss of hydrogen bromide)
C=C1C(=O)[C@@](C)(F)CO[C@@H]1Br	3.21 ± 0.09  ([1,3] shift of a group)
C=C=CC(C)(F)COC(=O)Br	3.87 ± 0.09
C=C=C(OC(=O)Br)C(C)(C)F	4.14 ± 0.03